Lowest calculated barriers found (electronic energies, gas phase; reactants and products apart; closed-shell steps only; machine-learned potential, ±0.03 eV)

C=C=C(O)[SiH3].COC1NC1=O

| product | reaction energy (eV) | barrier (eV) | kind |
|---|---|---|---|
| COC1N=C1OC/C=C(/O)[SiH3] | -0.94 | 1.65 | addition |


COC(C)(O)C#CCS

| product | reaction energy (eV) | barrier (eV) | kind |
|---|---|---|---|
| CC(=O)C#CCS.CO | 0.43 | 1.88 | loss of methanol |
| C=O.CC(O)=C=CCS | 0.56 | 2.09 | loss of formaldehyde |
| C#CCS.COC(C)=O | -0.14 | 2.68 |  |


CS/N=C/CF.NNBCBr

| product | reaction energy (eV) | barrier (eV) | kind |
|---|---|---|---|
| CSNC(CF)N(N)BCBr | -0.68 | 2.21 | addition |


C[C@]12OCNC[C@@]1(Cl)N2F

| product | reaction energy (eV) | barrier (eV) | kind |
|---|---|---|---|
| CC1(F)N=C(Cl)CNCO1 | -2.82 | 1.38 |  |
| C=C1OCNCN=C1Cl.F | -1.59 | 2.09 | loss of hydrogen fluoride |
| C=NC/C(=N/F)C(C)(O)Cl | -0.47 | 2.09 |  |
| C=NCOC1(C)N=C1Cl.F | -0.31 | 2.15 | loss of hydrogen fluoride |
| C=NC[C@@]1(Cl)N(F)[C@@]1(C)O | 0.38 | 2.22 |  |
| CC1(NF)OCNC=C1Cl | -0.53 | 2.41 |  |